Calculated reactions (gas phase, no zero-point energy; reactants and products apart; closed-shell steps only)

C[CH2:1][S:2]Br.Cl[CH2:3][Cl:4]>>C[CH-:1][S+:2](Br)[Cl:4].Cl[CH3:3]
broken C1-H5, C3-Cl4; formed S2-Cl4, H5-C3
activation energy 57.7 ± 0.5 kcal/mol, ΔE 30.9 ± 0.5 kcal/mol

BrSC[CH3:1].Cl[CH2:3][Cl:2]>>Cl[CH2:3][CH2:1]CSBr.[ClH:2]
broken C1-H4, Cl2-C3; formed C1-C3, H4-Cl2
activation energy 78.5 ± 0.6 kcal/mol, ΔE -9.6 ± 0.5 kcal/mol

* * *

CC1(C)CCC(=O)[C:1]([CH3:2])([OH:3])C1>>CC1(C)CCC(=O)[C:1](=[CH2:2])C1.[OH2:3]
broken C1-O3, C2-H4; formed O3-H4
activation energy 71.2 ± 0.5 kcal/mol, ΔE 15.0 ± 0.4 kcal/mol

CC1(C)CC(C)(O)C(=[O:2])[CH2:1]C1>>CC1(C)CC(C)(O)C([OH:2])=[CH:1]C1
broken C1-H3; formed O2-H3
activation energy 71.8 ± 0.5 kcal/mol, ΔE 9.8 ± 0.4 kcal/mol

CC1(C)CC[C:1](=O)[C:2](C)([OH:3])C1>>CC(C)(CC[CH:1]=O)C[C:2](C)=[O:3]
broken C1-C2, O3-H4; formed C1-H4
activation energy 91.9 ± 0.4 kcal/mol, ΔE 12.9 ± 0.5 kcal/mol

CC1(O)C(=O)C[CH2:2][C:1](C)(C)[CH2:3]1>>CC(O)(C(=O)C[CH3:2])[CH:3]=[C:1](C)C
broken C1-C2, C3-H4; formed C2-H4
activation energy 123.1 ± 0.5 kcal/mol, ΔE 18.5 ± 0.5 kcal/mol

* * *

O=N[C@H:1]1C=C(Cl)[C@H:2]1O>>O=N/[CH:1]=C\C(Cl)=[CH:2]\O
broken C1-C2
activation energy 17.1 ± 0.6 kcal/mol, ΔE -13.2 ± 0.6 kcal/mol

O=[N:1][C@H:2]1C=[C:3](Cl)[C@H]1O>>O=[N:1][C@:3]1(Cl)C=[CH:2][C@@H]1O
broken N1-C2; formed N1-C3
activation energy 31.0 ± 2.1 kcal/mol, ΔE 0.9 ± 0.6 kcal/mol

O=[N:1][C@H:2]1C=C(Cl)[C@H:3]1[OH:4]>>O=[NH+:1]/[CH:2]=C\C(Cl)=[CH:3]/[O-:4]
broken C2-C3, O4-H5; formed N1-H5
activation energy 32.9 ± 0.6 kcal/mol, ΔE -25.5 ± 0.6 kcal/mol

ClC1=C[C@H:2](N=[O:1])[C@@H:3]1[OH:4]>>Cl/C(=C/[CH:2]=N/[OH:1])[CH:3]=[O:4]
broken C2-C3, O4-H5; formed O1-H5
activation energy 33.6 ± 0.6 kcal/mol, ΔE -33.2 ± 0.6 kcal/mol

* * *

O=C1O[C@@:1]2(C[O:2]2)SC[C@@H]1[OH:3]>>O=C1O[C@@:1]2(C[OH:2])SC[C@@H]1[O:3]2
broken C1-O2, O3-H4; formed C1-O3, O2-H4
activation energy 37.0 ± 0.7 kcal/mol, ΔE -23.0 ± 0.7 kcal/mol

O=[C:1]1[C@@H](O)CS[C@:3]2(C[O:4]2)[O:2]1>>O=[C:1]1C(O)CS[C:3](=[O:2])C[O:4]1
broken C1-O2, C3-O4; formed C1-O4
activation energy 45.9 ± 0.7 kcal/mol, ΔE -22.9 ± 0.7 kcal/mol

O=C1O[C@@:1]2([CH2:2][O:3]2)[S:4]C[C@@H]1O>>O=C1O[C:1](=[O:3])[CH2:2][S:4]CC1O
broken C1-S4, C2-O3; formed C2-S4
activation energy 55.8 ± 2.1 kcal/mol, ΔE -30.7 ± 0.7 kcal/mol

O=[C:1]1[C@@H](O)CS[C@@:3]2(O[CH2:4]2)[O:2]1>>O=[C:1]1C(O)CS[C:3](=[O:2])O[CH2:4]1
broken C1-O2, C3-C4; formed C1-C4
activation energy 59.9 ± 0.7 kcal/mol, ΔE -20.2 ± 0.7 kcal/mol

* * *

C=C(N)/C(=[CH:1]/C)[CH2:2][NH:3][CH3:4]>>C=C(N)C([CH2:1]C)=[CH2:2].[NH:3]=[CH2:4]
broken C2-N3, C4-H5; formed C1-H5
activation energy 55.9 ± 0.6 kcal/mol, ΔE 16.1 ± 0.6 kcal/mol

C/C=C(\CNC)C(=[CH2:1])[NH2:2]>>C/C=C(\CNC)C([CH3:1])=[NH:2]
broken N2-H3; formed C1-H3
activation energy 60.1 ± 0.6 kcal/mol, ΔE -4.7 ± 0.6 kcal/mol

C/[CH:2]=C(\CN[CH3:3])C(N)=[CH2:1]>>C[CH:2]1/C(=C(/N)[CH3:1])CN[CH2:3]1
broken C3-H4; formed C1-H4, C2-C3
activation energy 63.5 ± 2.1 kcal/mol, ΔE -16.2 ± 0.6 kcal/mol

CNC/[C:3](C(=[CH2:1])[NH2:2])=[CH:4]\C>>CNC[C:3]1([CH2:4]C)C(=[NH:2])[CH2:1]1
broken N2-H5; formed C1-C3, C4-H5
activation energy 72.0 ± 2.1 kcal/mol, ΔE 19.4 ± 0.6 kcal/mol

* * *

N=C1C[N:2](C#[CH:1])[O:4][CH2:3]1>>N=C(C[N:2]=C=[CH2:1])[CH:3]=[O:4]
broken N2-O4, C3-H5; formed C1-H5
activation energy 39.1 ± 0.7 kcal/mol, ΔE -53.4 ± 0.6 kcal/mol

C(#[CH:1])[N:2]1C[C:3](=[NH:4])[CH2:5][O:6]1>>C(=[CH2:1])=[N:2]C[C:3]#[N:4].[CH2:5]=[O:6]
broken N2-O6, C3-C5, N4-H7; formed C1-H7
activation energy 50.4 ± 2.1 kcal/mol, ΔE -35.5 ± 0.6 kcal/mol